Computed reactions and their energies (electronic energies, gas phase; reactants and products apart; ±0.03 eV)

# C#[N+][O-].N=Cc1ccc(Cl)cc1
  N=C[C@]12C=CC(Cl)=C[C@H]1C=NO2   ΔE = -0.41 eV
  N=CC1=CC=C(Cl)[C@H]2C=[N+]([O-])[C@@H]12   ΔE = 0.41 eV

# N=CCN.c1ccoc1
  NC[C@H]1N[C@H]2C=C[C@@H]1O2   ΔE = -0.01 eV
  N/C=C/NC1C=COC1   ΔE = 0.04 eV
  N/C=C\NC1CC=CO1   ΔE = -0.32 eV
  NC/C=N/C1CC=CO1   ΔE = -0.32 eV
  NC/C=N/C1C=COC1   ΔE = -0.09 eV

# N=CF.c1ccoc1
  F[C@H]1N[C@H]2C=C[C@@H]1O2   ΔE = 0.04 eV
  N=C(F)C1C=CCO1   ΔE = -0.30 eV
  F/C=N\C1C=CCO1   ΔE = 0.09 eV
  N=C[C@H]1C=CO[C@H]1F   ΔE = -0.23 eV

# C=CCC=N.c1ccoc1
  N=CC[C@H]1C[C@@H]2C=C[C@H]1O2   ΔE = -0.58 eV
  N=C/C=C/CC1CC=CO1   ΔE = -0.56 eV
  N=C/C=C\CC1CC=CO1   ΔE = -0.45 eV
  C=C/C=C/NC1C=COC1   ΔE = -0.25 eV

# CC#CC=N.c1ccoc1
  CC1=C(C=N)[C@H]2C=C[C@@H]1O2   ΔE = -0.72 eV
  CC1=C=CN[C@H]2OC=C[C@@H]12   ΔE = 0.13 eV
  CC(=C=CN)c1ccoc1   ΔE = -1.02 eV

# N=CC(F)(F)F.c1ccoc1
  FC(F)(F)[C@H]1N[C@H]2C=C[C@@H]1O2   ΔE = -0.30 eV
  N=C(C1C=CCO1)C(F)(F)F   ΔE = -0.30 eV
  FC(F)(F)/C=N\C1C=COC1   ΔE = 0.05 eV
  FC(F)(F)/C=N/C1C=CCO1   ΔE = -0.20 eV
  F[C@H]1N[C@@H]2OC=C[C@@H]2C1(F)F   ΔE = -0.81 eV

# N#CCC=N.NN
  N#CCC(N)NN   ΔE = -1.00 eV
  C=CN.N#CNN   ΔE = 0.34 eV
  N=CCC(=N)NN   ΔE = -0.76 eV

# COC(=O)C=N.NN
  COC(O)(C=N)NN   ΔE = -0.14 eV
  COC(=O)C(N)NN   ΔE = -0.90 eV